Computed reactions, easiest found (electronic energies, gas phase; reactants and products apart; closed-shell steps only; machine-learned potential)

**N/C=C/C(N=O)OCN**
* N/C=C/C=N\O.NC=O, activation energy 44.1 ± 0.6 kcal/mol, ΔE -29.2 ± 0.6 kcal/mol
* NC/C=C\N=O.NC=O, activation energy 46.0 ± 0.6 kcal/mol, ΔE -5.0 ± 0.6 kcal/mol
* N=C[C@H]1[C@@H](OCN)N1O, activation energy 52.5 ± 0.6 kcal/mol, ΔE +6.0 ± 0.6 kcal/mol
* N/C=C/C(=N\O)OCN, activation energy 68.2 ± 0.6 kcal/mol, ΔE -24.7 ± 0.6 kcal/mol

**CC/C(C)=C(/C)NC**
* C.C=C(C)/C(C)=N/C, activation energy 65.8 ± 0.6 kcal/mol, ΔE +11.6 ± 0.6 kcal/mol

**C[C@H](N=N)[C@H](O)CO**
* C/C=N/N.O=CCO, activation energy 44.4 ± 0.6 kcal/mol, ΔE +9.4 ± 0.6 kcal/mol
* C/C(=C/CO)N=N.O, activation energy 73.7 ± 0.6 kcal/mol, ΔE +9.4 ± 0.6 kcal/mol
* C[C@@H]1N=NC[C@H]1O.O, activation energy 75.4 ± 2.1 kcal/mol, ΔE -6.3 ± 0.6 kcal/mol

**C1=C2NC2CO1.CSC1(S)NS1**
* CSC(=S)NS[C@H]1OC[C@@H]2N[C@@H]21, activation energy -3.7 ± 0.9 kcal/mol, ΔE -96.2 ± 0.8 kcal/mol

**C[C@H]1CO[C@](C)([C@@H](C)Cl)[C@@H]1C**
* C=C[C@@]1(C)OC[C@H](C)[C@H]1C.Cl, activation energy 55.5 ± 0.8 kcal/mol, ΔE +19.0 ± 0.8 kcal/mol
* C=C([C@@H](C)Cl)[C@H](C)[C@@H](C)CO, activation energy 65.5 ± 0.8 kcal/mol, ΔE +14.2 ± 0.8 kcal/mol
* C[C@@H]([C@@H](C)[C@@H](C)Cl)[C@@H](C)C=O, activation energy 84.5 ± 2.1 kcal/mol, ΔE +2.2 ± 0.8 kcal/mol

**CC(=S)C/N=C1\CC1C**
* C/C=C(C)\N=C/C(C)=S, activation energy 52.7 ± 2.1 kcal/mol, ΔE -19.1 ± 0.6 kcal/mol
* C=C/C(C)=N/CC(C)=S, activation energy 56.3 ± 2.1 kcal/mol, ΔE -20.9 ± 0.6 kcal/mol
* C=C(S)C/N=C1\CC1C, activation energy 60.7 ± 0.6 kcal/mol, ΔE +4.6 ± 0.6 kcal/mol

**CC(C)=CC#CCN**
* C=C(C)C=C=CCN, activation energy 52.3 ± 0.6 kcal/mol, ΔE +2.4 ± 0.6 kcal/mol
* CC(C)C=C=C=CN, activation energy 71.3 ± 0.6 kcal/mol, ΔE +8.3 ± 0.6 kcal/mol
* CC(C)=C/C=C1\CN1, activation energy 93.1 ± 0.6 kcal/mol, ΔE +8.9 ± 0.6 kcal/mol

**C=C(C)C(C)CC#N**
* C=C=NC/C(C)=C/C, activation energy 53.0 ± 0.6 kcal/mol, ΔE +31.1 ± 0.6 kcal/mol
* C=C=NC/C(C)=C\C, activation energy 53.9 ± 0.6 kcal/mol, ΔE +31.6 ± 0.6 kcal/mol
* C=C=N.C=CC(=C)C, activation energy 68.3 ± 0.6 kcal/mol, ΔE +47.5 ± 0.6 kcal/mol
* C[C@H]1[C@H](C#N)C1(C)C, activation energy 70.5 ± 0.6 kcal/mol, ΔE +3.5 ± 0.6 kcal/mol
* C=C1CC(=N)CC1C, activation energy 77.2 ± 0.6 kcal/mol, ΔE +2.0 ± 0.6 kcal/mol
* C#N.C=C(C)C(=C)C, activation energy 85.5 ± 2.1 kcal/mol, ΔE +25.9 ± 0.6 kcal/mol
* C=C(C)C(C)C=C=N, activation energy 94.2 ± 0.6 kcal/mol, ΔE +27.2 ± 0.6 kcal/mol
* C/C=C/C#N.C=CC, activation energy 107.0 ± 0.6 kcal/mol, ΔE +24.2 ± 0.6 kcal/mol